Calculated reaction energies (electronic energies, gas phase; products apart; from a machine-learned potential, ±1.6 kJ/mol)

CCCC(=O)C(O)=C=O
1. CCCC1=C(O)C(=O)O1; ΔE = 43 kJ/mol  (ring closure (ring of 4))
2. CCC=C=O.OC#CO; ΔE = 304 kJ/mol